Computed reactions and barriers (electronic energies, gas phase; products apart; machine-learned potential, ±0.6 kcal/mol)

CC1=N[C@@H:1](SN)[C@H:2]1C>>CC(/N=[CH:1]/SN)=[CH:2]/C
broken C1–C2
barrier 33.6 kcal/mol, energy change -6.7 kcal/mol

C[C@@H]1[C@H](S[NH2:3])[N:2]=[C:1]1C>>C[C@@H]1[C@@H]2S[NH:3][C@@:1]1(C)[NH:2]2
broken N3–H4; formed C1–N3, N2–H4
barrier 53.2 kcal/mol, energy change -0.7 kcal/mol

C[C@@H]1[C@H]([S:3][NH2:4])[N:2]=[C:1]1C>>CC1C2[N:2]([CH:1]1C)[S:3]2=[NH:4]
broken N4–H5; formed C1–H5, N2–S3
barrier 53.6 kcal/mol, energy change +39.3 kcal/mol

C[C@H]1C([CH3:1])=N[C@H:2]1[S:3]N>>CC1C(=[CH2:1])N=[CH:2]1.N[SH:3]
broken C1–H4, C2–S3; formed S3–H4
barrier 68.9 kcal/mol, energy change +32.0 kcal/mol

C[C@H]1C([CH3:1])=[N:2][C@H]1SN>>C[C@H]1C(=[CH2:1])[NH:2][C@H]1SN
broken C1–H3; formed N2–H3
barrier 76.2 kcal/mol, energy change +5.6 kcal/mol